Computed reactions, easiest found (gas phase, no zero-point energy; products apart; closed-shell steps only; ±4 kJ/mol)

Start: O=C1NC(=O)[C@@H](c2ccco2)[C@@H]1Cl
- O=C1N=C(O)[C@@H](c2ccco2)[C@@H]1Cl: barrier 230 kJ/mol; energy change +67 kJ/mol
- O=C1N=C(O)[C@@H](Cl)[C@@H]1c1ccco1: barrier 233 kJ/mol; energy change +66 kJ/mol
- O=C1NC(=O)[C@@]2(Cl)[C@@H]1[C@@]21C=CCO1: barrier 320 kJ/mol; energy change +122 kJ/mol
- O=C=NC(=O)C(Cl)/C=C1\CC=CO1: barrier 327 kJ/mol; energy change +138 kJ/mol
- NC(=O)C(Cl)C(=C=O)c1ccco1: barrier 355 kJ/mol; energy change +120 kJ/mol
- O=C=NC(=O)C(CCl)c1ccco1: barrier 464 kJ/mol; energy change +64 kJ/mol
- O=C=NC(=O)C(Cl)Cc1ccco1: barrier 465 kJ/mol; energy change +67 kJ/mol

Start: NC(=O)[C@@H]1C(=O)NC(=O)[C@H]1C(F)F
- N=C(O)[C@@H]1C(=O)NC(=O)[C@H]1C(F)F: barrier 216 kJ/mol; energy change +73 kJ/mol
- [NH2+]=C(O)[C@@H]1C([O-])=NC(=O)[C@H]1C(F)F: barrier 217 kJ/mol; energy change +210 kJ/mol
- NC(=O)[C@@H]1C(=O)N=C(O)[C@H]1C(F)F: barrier 232 kJ/mol; energy change +67 kJ/mol
- N/C(O)=C1\C(=O)NC(=O)C1C(F)F: barrier 271 kJ/mol; energy change +63 kJ/mol
- NC(=O)C1C(=O)NC(O)=C1C(F)F: barrier 347 kJ/mol; energy change +84 kJ/mol
- NC(=O)C(=C=O)C(C(N)=O)C(F)F: barrier 389 kJ/mol; energy change +114 kJ/mol

Start: C[C@@H]1C(=O)NC(=O)[C@H]1c1ccc(C#N)cc1
- C[C@@H]1C(O)=NC(=O)[C@H]1c1ccc(C#N)cc1: barrier 228 kJ/mol; energy change +68 kJ/mol
- C[C@@H]1C(=O)N=C(O)[C@H]1c1ccc(C#N)cc1: barrier 229 kJ/mol; energy change +68 kJ/mol

Start: CC(=O)O[C@@H]1C(=O)NC(=O)[C@@H]1CN
- C=N.CC(=O)OC1C=C(O)NC1=O: barrier 206 kJ/mol; energy change +201 kJ/mol
- CC(=O)O[C@@H]1C(=O)N=C(O)[C@@H]1CN: barrier 243 kJ/mol; energy change +65 kJ/mol
- CC(=O)O[C@H]1[C@H]2CN[C@]1(O)NC2=O: barrier 243 kJ/mol; energy change +56 kJ/mol
- CC(=O)O[C@@H]1C(O)=NC(=O)[C@@H]1CN: barrier 250 kJ/mol; energy change +72 kJ/mol
- C=N.CC(=O)OC1CC(=O)NC1=O: barrier 436 kJ/mol; energy change +97 kJ/mol
- CC(=O)OC(CCN)C(=O)N=C=O: barrier 457 kJ/mol; energy change +71 kJ/mol
- CC(=O)OCC(CN)C(=O)N=C=O: barrier 482 kJ/mol; energy change +72 kJ/mol

Start: COC(=O)[C@@H]1C(=O)NC(=O)[C@@H]1Br
- COC(=O)[C@@H]1C(O)=NC(=O)[C@@H]1Br: barrier 228 kJ/mol; energy change +62 kJ/mol
- COC(=O)[C@@H]1C(=O)N=C(O)[C@@H]1Br: barrier 231 kJ/mol; energy change +65 kJ/mol
- COC(=O)C1=C(O)NC(=O)C1Br: barrier 307 kJ/mol; energy change +13 kJ/mol
- COC(=O)C1C(=O)NC(O)=C1Br: barrier 328 kJ/mol; energy change +80 kJ/mol
- COC(=O)CC(Br)C(=O)N=C=O: barrier 469 kJ/mol; energy change +50 kJ/mol

Start: C=C[C@@H]1C(=O)NC(=O)[C@@H]1C
- C=C[C@@H]1C(=O)N=C(O)[C@@H]1C: barrier 228 kJ/mol; energy change +68 kJ/mol
- C=CC1=C(O)NC(=O)C1C: barrier 327 kJ/mol; energy change +70 kJ/mol
- C/C=C\C(C)C(=O)N=C=O: barrier 348 kJ/mol; energy change +69 kJ/mol
- C=CC(C(N)=O)C(C)=C=O: barrier 350 kJ/mol; energy change +142 kJ/mol
- C=C[C@@H]1C(=O)OC(=N)[C@@H]1C: barrier 370 kJ/mol; energy change +73 kJ/mol
- C[C@H]1C(=O)N=C2OCC[C@H]21: barrier 387 kJ/mol; energy change +57 kJ/mol
- C=CCC(C)C(=O)N=C=O: barrier 448 kJ/mol; energy change +72 kJ/mol

Start: CP(C)[C@@H]1C(=O)NC(=O)[C@@H]1c1ccccc1
- CP(C)CC(C(=O)N=C=O)c1ccccc1: barrier 446 kJ/mol; energy change +75 kJ/mol

Start: COC[C@@H]1C(=O)NC(=O)[C@@H]1C
- COC[C@@H]1C(O)=NC(=O)[C@@H]1C: barrier 240 kJ/mol; energy change +76 kJ/mol
- COC[C@@H]1C(=O)N=C(O)[C@@H]1C: barrier 248 kJ/mol; energy change +72 kJ/mol
- COCC(C(N)=O)C(C)=C=O: barrier 331 kJ/mol; energy change +137 kJ/mol
- COCC(=C=O)C(C)C(N)=O: barrier 354 kJ/mol; energy change +135 kJ/mol
- COCC1=C(O)NC(=O)C1C: barrier 356 kJ/mol; energy change +90 kJ/mol
- COCC1C(=O)NC(O)=C1C: barrier 359 kJ/mol; energy change +101 kJ/mol
- CO/C=C/C(C)C(=O)NC=O: barrier 363 kJ/mol; energy change +119 kJ/mol
- COC[C@@H]1C(=N)OC(=O)[C@@H]1C: barrier 388 kJ/mol; energy change +88 kJ/mol
- COCCC(C)C(=O)N=C=O: barrier 456 kJ/mol; energy change +83 kJ/mol